Computed reactions and barriers (electronic energies, gas phase; products apart)

C=C(C)[CH:1]([PH2:2])[CH2:3][Cl:4] → C=C(C)[CH:1]([CH2:3][PH2:2])[Cl:4] (rearrangement): broken C1–P2, C3–Cl4; formed C1–Cl4, P2–C3; ΔE = -8 ± 2 kJ/mol, barrier 216 ± 2 kJ/mol

C=C(C)C([PH2:1])[CH2:2][Cl:3] → C=C(C)C1[PH:1][CH2:2]1.[ClH:3] (loss of hydrogen chloride): broken P1–H4, C2–Cl3; formed P1–C2, Cl3–H4; ΔE = 53 ± 2 kJ/mol, barrier 242 ± 2 kJ/mol

C[C:2](C(CCl)[PH2:3])=[CH2:1] → C[C:2]1([CH3:1])C(CCl)[PH:3]1 (rearrangement): broken P3–H4; formed C1–H4, C2–P3; ΔE = -23 ± 2 kJ/mol, barrier 247 ± 2 kJ/mol

C=C(C)[CH:1](P)[CH2:2][Cl:3] → C=C(C)[C:1](P)=[CH2:2].[ClH:3] (loss of hydrogen chloride): broken C1–H4, C2–Cl3; formed Cl3–H4; ΔE = 64 ± 2 kJ/mol, barrier 254 ± 2 kJ/mol

C=C(C)[CH:1]([PH2:2])[CH2:3]Cl → C=C(C)[CH:1]=[PH:2].Cl[CH3:3] (loss of chloromethane): broken C1–C3, P2–H4; formed C3–H4; ΔE = 79 ± 2 kJ/mol, barrier 328 ± 9 kJ/mol